Calculated reactions (gas phase, electronic energies; relative to separate molecules; closed-shell steps only)

{
  "reactant": "C=N.NO",
  "reactions_kcal_mol": [
    {
      "product": "NCNO",
      "barrier": 41.3,
      "error": 0.3,
      "type": "addition"
    },
    {
      "product": "NCON",
      "barrier": 42.2,
      "error": 0.3,
      "type": "addition"
    }
  ]
}

---

{
  "reactant": "C/C=N/NC=O.NC([SiH3])CO",
  "reactions_kcal_mol": [
    {
      "product": "C/C=N/N[C@@H](O)N[C@H]([SiH3])CO",
      "barrier": 43.3,
      "error": 0.8,
      "type": "addition"
    }
  ]
}